Isomers by computed energy, kJ/mol (electronic energies, gas phase; best shapes found; ±3 kJ/mol)

| isomer | energy |
|---|---|
| C=CNC(=O)NC | 0 |
| CN/C=N/CC=O | 89 |
| CNC1N=CCO1 | 99 |
| C/N=C/OCC=N | 126 |
| C/N=C/N=C\CO | 134 |
| C/N=C\N=C/CO | 153 |

---

| isomer | energy |
|---|---|
| C[C@H]1C=C(Cl)S[C@]1(N)F | 0 |
| CC(CC(=S)Cl)C(=N)F | 11 |
| CC(/C=C(\S)Cl)C(=N)F | 43 |
| C/C(CC(=S)Cl)=C(\N)F | 52 |
| C/C(=C/C(=S)Cl)C(N)F | 54 |

---

| isomer | energy |
|---|---|
| CN1C[C@H](O)[C@](C)(CS)[C@@H]1N | 0 |
| C=C(O)[C@](C)(CS)[C@H](N)NC | 48 |
| CN[C@H]1N[C@@](C)(O)[C@]1(C)CS | 55 |

---

| isomer | energy |
|---|---|
| C=C(C)[C@]1(C#N)O[C@H]1C | 0 |
| CC(=C=C=N)CCC=O | 67 |
| C=C(C)C#CNCC=O | 100 |
| C=COC(=C=N)C(=C)C | 109 |

---

| isomer | energy |
|---|---|
| CC1=CC(C)N(O)CC1 | 0 |
| C/C=C/C(C)C/C=N/O | 32 |
| CC/C(C)=C\C(C)N=O | 87 |
| CC/C=C(/C)CCN=O | 99 |

---

| isomer | energy |
|---|---|
| NCC(=O)CN | 0 |
| N=CC(O)CN | 24 |
| N/C=C(/O)CN | 40 |